Easiest reactions found, calculated (electronic energies, gas phase; products apart; from a machine-learned potential, ±3 kJ/mol)

reaction, barrier, reaction energy (kJ/mol)
C#CN[C@H](C)[C@@H](N)/C(F)=N/C >> C=C=N.C=CC(N)/C(F)=N/C  208  36
C#CN[C@H](C)[C@@H](N)/C(F)=N/C >> C=C1N[C@H](C)[C@H](/C(F)=N/C)N1  217  -148
C#CN[C@H](C)[C@@H](N)/C(F)=N/C >> C#CN[C@H](C)[C@H]1N[C@@]1(F)NC  263  78
C#CN[C@H](C)[C@@H](N)/C(F)=N/C >> C#CN.C=CC(N)/C(F)=N/C  322  95
CCC(N)(F)C(=N)CF >> CCC(=N)C(=N)CF.F  172  43
CCC(N)(F)C(=N)CF >> C/C=C(\N)C(=N)CF.F  174  64
CCC(N)(F)C(=N)CF >> C/C=C(/F)C(=N)CF.N  334  96
C[C@H](N)[C@@H](C=O)NNS >> C[C@H](N)[C@@H](C=O)[NH2+]N[S-]  131  78
C[C@H](N)[C@@H](C=O)NNS >> CC(N)C(=N)C=O.NS  228  -50